Computed reactant, transition state and product (gas phase, electronic energies; ±0.7 kcal/mol)

CN[C@@](Br)(NO)[C@@H](N)Cl → CN/C(=[NH+]\O)C(N)Br.[Cl-] (loss of chloride)

Start (Å)
C -0.334 0.153 -2.157
N -0.473 -0.423 -0.822
C 0.470 -0.107 0.173
Br 2.352 -0.665 -0.306
N 0.599 1.286 0.556
O 1.004 2.097 -0.543
C 0.103 -0.827 1.480
N -1.121 -0.303 1.966
Cl 0.046 -2.635 1.203
H 0.661 -0.017 -2.575
H -1.078 -0.317 -2.795
H -0.520 1.221 -2.130
H -0.554 -1.431 -0.880
H -0.332 1.614 0.795
H 1.914 2.306 -0.318
H 0.898 -0.681 2.201
H -1.345 -0.665 2.880
H -1.877 -0.500 1.326

Saddle point (Å), 28.8 kcal/mol above the start
C -0.416 0.164 -2.042
N -0.488 -0.336 -0.673
C 0.469 0.113 0.233
Br 2.364 -0.422 -0.154
N 0.519 1.552 0.509
O 1.083 2.276 -0.577
C 0.202 -0.467 1.595
N -0.988 -0.788 1.931
Cl -0.281 -3.168 0.471
H 0.559 -0.033 -2.493
H -1.185 -0.344 -2.616
H -0.601 1.234 -2.071
H -0.505 -1.372 -0.624
H -0.447 1.870 0.517
H 1.969 2.479 -0.263
H 0.998 -0.508 2.322
H -1.167 -1.255 2.806
H -1.670 -0.888 1.185

Product (Å), +1.6 kcal/mol from the start
C -0.784 0.266 -1.989
N -0.343 -0.240 -0.693
C 0.252 0.371 0.265
Br 2.435 -1.192 1.074
N 0.684 1.651 0.276
O 0.283 2.530 -0.721
C 0.617 -0.370 1.528
N -0.371 -1.233 1.969
Cl -1.064 -3.018 -0.547
H 0.063 0.582 -2.591
H -1.276 -0.572 -2.472
H -1.479 1.090 -1.873
H -0.558 -1.307 -0.577
H 0.768 2.105 1.170
H 1.088 2.709 -1.219
H 0.912 0.328 2.304
H -0.151 -1.650 2.860
H -0.663 -1.947 1.290

Changing bonds at start, saddle and product (Å; atoms numbered as listed): C3-Br4 2.02, 2.01, 2.80; C7-Cl9 1.83, 2.96, 3.76; Br4-C7 2.88, 2.78, 2.05